Isomers, calculated energies in kJ/mol (gas phase, electronic energies; best shapes found)

CC[C@@]1(C)O[C@@H](S)O[C@H]1C  0
CC[C@@](C)(O)[C@H](C)OC=S  11 ± 3
C[C@H](O)[C@](C)(O)CCC=S  25 ± 3
CC[C@@](C)(OC=S)[C@H](C)O  26 ± 3

---

NC1C[C]N(CCl)OC1  0
ClCN1[C]CNCCO1  45 ± 3
C#CN(CCl)OCCN  60 ± 3

---

NN1CC=CC1Br  0
C=CC(Br)/C=N/N  41 ± 2
NN1CC1/C=C/Br  132 ± 2

---

CCCC(C=O)CC  0
CC/C=C(/CC)CO  47 ± 1
CC[C@@]1(CO)C[C@@H]1C  66 ± 1
CCCC1(CC)CO1  76 ± 1
CCC(CO)C1CC1  77 ± 1